Substituent effects on [R]CS(=O)(=O)Cl with phosphaethene (addition), calculated (gas phase, no zero-point energy; relative to separate molecules; lowest routes found; from a machine-learned potential, ±0.03 eV)

R = cyano: C=P.N#CCS(=O)(=O)Cl → C=PO[SH](=O)(Cl)CC#N

R,barrier / eV,reaction energy / eV
cyano,2.31,0.88
allyl,2.28,1.34
chloromethyl,2.32,1.36
benzyl,2.28,1.34
carboxy,2.34,0.83